Calculated reaction energies (gas phase, electronic energies; products apart; from a machine-learned potential, ±0.6 kcal/mol)

C=C(CF)[C-]1C2O[S+]12
- C=C(CF)C(=S)C=O: ΔE -26.2 kcal/mol
- FCC1=C2SOC2C1: ΔE 39.6 kcal/mol  ([1,4] shift of a group)

CC1=C(CBr)C(=S)CC1
- Br.C=C1CCC(=S)C1=C: ΔE 28.6 kcal/mol  (loss of hydrogen bromide)
- CC1=CCC(S)=C1CBr: ΔE 7.0 kcal/mol  ([1,5] hydrogen shift)
- C/C(=C\CBr)CC=C=S: ΔE 33.8 kcal/mol
- C=C1CCC(S)=C1CBr: ΔE 8.4 kcal/mol  ([1,5] hydrogen shift)
- C=C/C(C)=C(\C=S)CBr: ΔE 26.3 kcal/mol

N/C(O)=C(\N)C1=CCC=CC1
- N.NC(=C=O)C1=CCC=CC1: ΔE 19.2 kcal/mol  (loss of ammonia)

CC(N)(C#CO)/C(CS)=N\S
- C[C@@]1(N)/C(=N\S)CS[C@H]1[C]O: ΔE 0.6 kcal/mol
- CC(=[NH2+])C(=C\O)/C(CS)=N\[S-]: ΔE -2.0 kcal/mol
- CC(N)=C=CO.SC=C=NS: ΔE 21.2 kcal/mol